Calculated reactions, lowest barriers found (electronic energies, gas phase; reactants and products apart; closed-shell steps only)

C=C=CS.CN(C)C
1. C=C=CSC.CNC; barrier 2.70 ± 0.02 eV; ΔE = -0.21 ± 0.02 eV

* * *

CC[C@@H](C[C@H](C)[SiH3])OCl
1. CC[C@H](O)C[C@H](C)[SiH2]Cl; barrier 2.21 ± 0.09 eV; ΔE = -3.42 ± 0.03 eV
2. C/C=C/CC(C)[SiH3].OCl; barrier 2.54 ± 0.03 eV; ΔE = +0.81 ± 0.03 eV
3. C/C=C\CC(C)[SiH3].OCl; barrier 2.57 ± 0.03 eV; ΔE = +0.85 ± 0.03 eV

* * *

C=C=Cc1ccco1.C=CC(=C)C
1. C=C[C@@]1(C)CC(=C)C=C2OC=C[C@@H]21; barrier 0.96 ± 0.02 eV; ΔE = -1.70 ± 0.02 eV

* * *

C=C=CCC(=O)O.C=CN(C)C
1. C#CC(CCN(C)C)CC(=O)O; barrier 1.48 ± 0.04 eV; ΔE = -0.83 ± 0.04 eV

* * *

C#N.C=C=CBr
1. C#CC(Br)C=N; barrier 1.50 ± 0.02 eV; ΔE = -0.33 ± 0.02 eV
2. N=CCC#CBr; barrier 1.60 ± 0.02 eV; ΔE = -0.18 ± 0.02 eV
3. C#CC/N=C\Br; barrier 1.83 ± 0.02 eV; ΔE = -0.24 ± 0.02 eV
4. C#CC(Br)N=C; barrier 1.91 ± 0.02 eV; ΔE = -0.03 ± 0.02 eV
5. C=NCC#CBr; barrier 1.93 ± 0.02 eV; ΔE = +0.20 ± 0.02 eV

* * *

OC(CS)c1ccco1
1. O[C@@H]1CS[C@@]12C=CCO2; barrier 2.24 ± 0.03 eV; ΔE = +0.57 ± 0.03 eV
2. O[C@@H]1CS[C@]12CC=CO2; barrier 2.97 ± 0.09 eV; ΔE = +0.59 ± 0.03 eV
3. O.S/C=C/c1ccco1; barrier 3.02 ± 0.03 eV; ΔE = +0.45 ± 0.03 eV
4. C=C(O)c1ccco1.S; barrier 3.38 ± 0.03 eV; ΔE = +0.70 ± 0.03 eV
5. C=S.OCc1ccco1; barrier 3.56 ± 0.03 eV; ΔE = +1.38 ± 0.03 eV
6. O/C(CS)=C1\C=CCO1; barrier 3.58 ± 0.03 eV; ΔE = +0.59 ± 0.03 eV
7. O=CCS.c1ccoc1; barrier 3.64 ± 0.03 eV; ΔE = +0.83 ± 0.03 eV
8. CS.O=Cc1ccco1; barrier 3.95 ± 0.03 eV; ΔE = +0.64 ± 0.03 eV

* * *

C=C(N)C#C/C(=C\C)N=N
1. C=C(N)C=C=C=CC.N#N; barrier 0.56 ± 0.03 eV; ΔE = -2.02 ± 0.03 eV
2. C=C1C#C/C(=N/[NH-])C(C)[NH2+]1; barrier 2.80 ± 0.03 eV; ΔE = +2.56 ± 0.03 eV
3. CC1CC(N)=C=C=C1N=N; barrier 2.88 ± 0.03 eV; ΔE = +1.26 ± 0.03 eV

* * *

C=C/C=C/OC.C=C=C
1. C=C1CC=CC(OC)C1; barrier 1.08 ± 0.02 eV; ΔE = -2.25 ± 0.02 eV
2. C=C=CC(CC=C)OC; barrier 2.12 ± 0.02 eV; ΔE = -0.80 ± 0.02 eV

* * *

CC(=O)NCC(O)B(O)O
1. C=CO.CC(=O)NB(O)O; barrier 2.12 ± 0.03 eV; ΔE = -0.34 ± 0.03 eV
2. CC(=O)OB(O)C(O)CN; barrier 2.20 ± 0.03 eV; ΔE = +0.35 ± 0.03 eV
3. C=C(O)B(O)O.CC(=N)O; barrier 2.44 ± 0.03 eV; ΔE = +1.03 ± 0.03 eV
4. C=C(O)NCC(O)B(O)O; barrier 3.12 ± 0.03 eV; ΔE = +1.13 ± 0.03 eV
5. C.O=C=NCC(O)B(O)O; barrier 3.73 ± 0.03 eV; ΔE = +0.75 ± 0.03 eV
6. CNC(C)=O.O=CB(O)O; barrier 4.03 ± 0.03 eV; ΔE = +0.91 ± 0.03 eV
7. C=NC(C)=O.OCB(O)O; barrier 4.95 ± 0.03 eV; ΔE = +1.52 ± 0.03 eV

* * *

C=C=CC(N)=O.C=CC(=C)C
1. C=C1CC(C)=CCC1C(N)=O; barrier 0.89 ± 0.03 eV; ΔE = -2.39 ± 0.03 eV
2. C=C1CC=C(C)CC1C(N)=O; barrier 0.92 ± 0.03 eV; ΔE = -2.34 ± 0.03 eV
3. CC1=CC/C(=C/C(N)=O)CC1; barrier 1.12 ± 0.03 eV; ΔE = -2.41 ± 0.03 eV
4. C=C=CC(N)(O)CC(=C)C=C; barrier 2.09 ± 0.03 eV; ΔE = +0.23 ± 0.03 eV

* * *

C=C1C=NC1S.S=C=C1NN1
1. S=C(CC1=C[N-]C1S)C1=[NH+]N1; barrier 0.55 ± 0.03 eV; ΔE = -0.15 ± 0.09 eV
2. C[C@@]1(C(=S)C2=NN2)C=N[C@@H]1S; barrier 1.12 ± 0.04 eV; ΔE = -1.69 ± 0.03 eV

* * *

OCC(O)C1CCC1
1. C=C.C=CC(O)CO; barrier 3.06 ± 0.09 eV; ΔE = +1.00 ± 0.01 eV
2. C=C(O)C1CCC1.O; barrier 3.40 ± 0.01 eV; ΔE = +0.33 ± 0.01 eV
3. C1CCC1.O=CCO; barrier 4.12 ± 0.01 eV; ΔE = +0.74 ± 0.01 eV